Calculated relative energies of isomers, kcal/mol (electronic energies, gas phase; best shapes found; ±0.6 kcal/mol)

C=C(Cl)[C@H](O)[C@H](C)F < C[C@@]1(Cl)C[C@H](F)[C@H]1O < C[C@H](F)[C@H]1O[C@]1(C)Cl
0.0, 0.5, 8.7